Calculated relative energies of isomers, kcal/mol (gas phase, electronic energies; best shapes found; from a machine-learned potential, ±0.5 kcal/mol)

isomer,energy
O=C1CO[C@@H](O)[C@H]1CO,0.0
O=C(CO)/C(=C\O)CO,6.6
O=CC(CO)C(=O)CO,6.8
O=C/C(CO)=C(/O)CO,10.0
O=CC(CO)/C(O)=C\O,18.1
O=C(CO)[C@@H]1CO[C@H]1O,18.1
O/C=C1\O[C@@H](O)[C@@H]1CO,27.4

isomer,energy
C=C=C1CCPC1,0.0
C=C1PC/C1=C\C,2.0
C=CC1(C=C)CP1,6.6
C#C/C(=C\C)CP,17.5
C=C=C(C=C)CP,18.7

isomer,energy
CCC(C#N)C(C)=O,0.0
CCO/C(C)=C/C#N,12.3
C=C(C=C=N)OCC,42.0
C[C@@H]1O[C@@]1(C)C=C=N,47.4
CCOC(C)=C=C=N,49.2

isomer,energy
C=C=C(C)COC(=O)F,0.0
C=C=C(C)OCC(=O)F,12.5
CC#CCOC(=O)CF,12.6
CC#CCOC1(F)CO1,43.4

isomer,energy
C[C@@H]1CCOC(=O)[C@H]1C,0.0
CC1=C(O)OCCC1C,16.9
CC(=C=O)C(C)CCO,32.8
C=COC(O)/C(C)=C/C,39.8
C=COC(O)/C(C)=C\C,42.5

isomer,energy
C/N=C1/CCC(=N)SS1,0.0
CN1N=C(S)CCC1=S,9.8
CN1NC(=S)CCC1=S,11.1
C=NC(=S)CCC(=N)S,19.8
CN1N2C(=S)CCC12S,44.1